[R]C1CSCS1 ([1,2] shift of a group): computed barriers against R (gas phase, electronic energies; closed-shell steps only; lowest routes found; machine-learned potential)

R = 4-methylphenyl: Cc1ccc(C2CSCS2)cc1 → [CH2-][S+]1SCC1c1ccc(C)cc1

barrier, reaction energy (kcal/mol)
R = tert-butyl, 62.3 ± 2.1, 42.8 ± 0.6
R = benzyl, 69.2 ± 2.2, 44.3 ± 0.8
R = chloro, 68.5 ± 2.1, 43.7 ± 0.4
R = trifluoromethyl, 69.3 ± 2.1, 46.0 ± 0.6
R = 4-methylphenyl, 68.8 ± 2.2, 43.0 ± 0.8
R = trifluoromethoxy, 66.8 ± 2.1, 44.1 ± 0.7
R = 2-thienyl, 68.7 ± 2.2, 43.1 ± 0.7
R = 4-aminophenyl, 68.3 ± 2.2, 42.6 ± 0.8
R = vinyl, 69.8 ± 2.1, 44.0 ± 0.5
R = 2-hydroxyethyl, 69.5 ± 2.1, 43.7 ± 0.6
R = chloromethyl, 71.4 ± 2.1, 46.5 ± 0.5
R = 4-chlorophenyl, 70.2 ± 2.2, 43.3 ± 0.8
R = trimethylsilyl, 69.8 ± 2.2, 44.7 ± 0.6
R = methyl, 68.1 ± 2.1, 43.5 ± 0.4
R = phenyl, 68.8 ± 2.2, 43.2 ± 0.8
R = dihydroxyboryl, 69.9 ± 2.1, 40.2 ± 0.6